[R]CC(N)=O with methyl vinyl ether (addition): computed barriers against R (gas phase, no zero-point energy; relative to separate molecules; closed-shell steps only; lowest routes found; machine-learned potential, ±3 kJ/mol)

R = carboxy: C=COC.NC(=O)CC(=O)O → COCCOC(=N)CC(=O)O

barrier, reaction energy (kJ/mol)
R = oxiranyl, 254, 14
R = bromo, 212, 8
R = carboxy, 234, 13
R = acetyl, 242, 12
R = H, 215, 5
R = carbamoyl, 221, 18
R = silyl, 248, 7
R = 4-pyridyl, 225, 10